Calculated reaction path (electronic energies, gas phase; ±0.03 eV)

CN1CCN(N)[Si@H](C)[C@H]1N → CNCCN(N)[SiH](C)C=N

Reactant (Å):
C -2.38 -0.04 -1.63
N -1.45 0.12 -0.52
C -0.90 1.48 -0.54
C -0.21 1.89 0.75
N 0.98 1.09 1.00
N 1.73 1.61 2.10
Si 0.88 -0.62 0.80
C 2.54 -1.36 0.43
C -0.37 -0.88 -0.58
N -0.81 -2.26 -0.46
H -1.88 0.07 -2.60
H -2.84 -1.02 -1.59
H -3.17 0.70 -1.55
H -0.19 1.60 -1.38
H -1.72 2.17 -0.71
H 0.10 2.93 0.66
H -0.93 1.82 1.57
H 1.58 1.04 2.93
H 2.71 1.57 1.87
H 0.33 -1.27 2.03
H 3.24 -1.17 1.24
H 2.95 -0.94 -0.49
H 2.44 -2.44 0.31
H 0.15 -0.80 -1.55
H -1.35 -2.56 -1.26
H -1.38 -2.38 0.37

Transition state (Å), 2.45 eV above it:
C -2.07 -0.01 -1.97
N -1.42 0.06 -0.65
C -1.07 1.46 -0.33
C -0.34 1.63 0.99
N 0.98 1.03 0.94
N 1.79 1.55 2.01
Si 0.97 -0.70 0.78
C 2.63 -1.34 0.24
C -0.37 -1.09 -0.49
N -1.24 -2.07 0.10
H -1.39 0.35 -2.74
H -2.34 -1.04 -2.16
H -2.97 0.60 -1.96
H -0.44 1.86 -1.13
H -2.00 2.03 -0.31
H -0.22 2.70 1.17
H -0.96 1.24 1.81
H 1.80 0.92 2.80
H 2.74 1.62 1.66
H 0.61 -1.28 2.09
H 3.39 -1.13 0.99
H 2.94 -0.90 -0.71
H 2.58 -2.42 0.11
H 0.04 -1.31 -1.48
H -1.62 -2.68 -0.62
H -1.97 -0.73 0.06

Product (Å), at 0.59 eV:
C -2.55 0.71 -1.73
N -1.82 0.62 -0.48
C -1.07 1.83 -0.19
C -0.21 1.65 1.05
N 0.85 0.67 0.91
N 1.88 1.14 0.04
Si 0.61 -1.03 1.02
C 2.05 -1.84 1.87
C 0.45 -1.83 -0.68
N 1.35 -2.68 -1.05
H -1.84 0.76 -2.56
H -3.16 -0.18 -1.87
H -3.20 1.59 -1.80
H -0.41 2.04 -1.04
H -1.72 2.71 -0.06
H 0.24 2.61 1.32
H -0.84 1.33 1.89
H 2.77 1.07 0.52
H 1.94 0.55 -0.79
H -0.65 -1.23 1.78
H 2.14 -1.47 2.89
H 2.98 -1.63 1.34
H 1.93 -2.92 1.88
H -0.37 -1.55 -1.34
H 1.16 -3.03 -1.99
H -2.46 0.44 0.28

Bond lengths, start to saddle to product (Å; atoms in order): N2–C9 1.47, 1.57, 3.35; N10–H26 1.01, 1.52, 5.10; N2–H26 2.65, 1.20, 1.01